Calculated reactions, lowest barriers found (gas phase, electronic energies; relative to separate molecules; ±0.8 kcal/mol)

From C=C(F)C(C)Cl.C=C1CC1(C)S
1. C/C(Cl)=C(/F)CC[C@@H]1C[C@@]1(C)S; barrier 34.0 kcal/mol, ΔE -34.8 kcal/mol  (addition)